[R]C(O)CN(C)C: calculated barriers for 5 substituents R (gas phase, electronic energies; products apart; closed-shell steps only; lowest routes found; ±0.03 eV)

R = isopropyl: CC(C)C(O)CN(C)C → CC(C)C=O.CN(C)C

| R | barrier (eV) | reaction energy (eV) |
|---|---|---|
| H | 4.13 | 0.93 |
| propynyl | 4.00 | 0.74 |
| cyclopropyl | 3.88 | 0.64 |
| amino | 3.52 | 0.15 |
| isopropyl | 4.00 | 0.73 |